Computed reactions, easiest found (gas phase, no zero-point energy; reactants and products apart; closed-shell steps only; machine-learned potential)

CC1(C)NCCC1=C=S

| product | barrier (kcal/mol) | reaction energy (kcal/mol) | kind |
|---|---|---|---|
| CC1(C)[NH2+]CC=C1[C-]=S | 70.3 ± 0.6 | +59.8 ± 2.1 | hydrogen shift |
| CC(C)=C(C=S)CC=N | 71.6 ± 2.1 | +2.0 ± 0.7 |  |
| C=NC(C)(C)C(=C)C=S | 72.0 ± 2.1 | +15.4 ± 0.6 |  |
| C=NC(C)(C)C(C)=C=S | 80.1 ± 2.1 | +14.1 ± 0.6 |  |

CCCCC(=S)C=O

| product | barrier (kcal/mol) | reaction energy (kcal/mol) | kind |
|---|---|---|---|
| C=C(S)C=O.C=CC | 47.9 ± 0.6 | +22.9 ± 0.6 | loss of propene |
| CCC/C=C1/SC1O | 52.5 ± 0.6 | +15.6 ± 0.6 |  |
| CCC/C=C(/S)C=O | 61.0 ± 0.6 | 0.0 ± 0.6 | [1,3] hydrogen shift |
| C=CCC.O=CC=S | 62.3 ± 2.1 | +30.4 ± 0.6 |  |
| CC(C=O)CCC=S | 99.3 ± 0.6 | +2.6 ± 0.6 |  |

C=CC=C=NC.FC1(F)ONP1

| product | barrier (kcal/mol) | reaction energy (kcal/mol) | kind |
|---|---|---|---|
| C/C=C\C(=N/C)P1NOC1(F)F | 27.6 ± 1.1 | -34.7 ± 0.8 | addition |
| C/N=C/C=C\CP1NOC1(F)F | 27.6 ± 0.8 | -38.6 ± 0.8 | addition |
| C/C=C/C(=N\C)P1NOC1(F)F | 37.7 ± 2.2 | -36.6 ± 0.8 | addition |

O=C(CC=S)/N=C/F

| product | barrier (kcal/mol) | reaction energy (kcal/mol) | kind |
|---|---|---|---|
| C=CSC(F)N=C=O | 25.2 ± 0.6 | -4.4 ± 0.6 | [3,3] sigmatropic shift |
| O=C1C=CSC(F)N1 | 51.9 ± 0.6 | -24.7 ± 0.6 |  |
| O=C(/C=C/S)/N=C/F | 53.0 ± 0.6 | -4.0 ± 0.6 | [1,3] hydrogen shift |
| OC(=C/C=S)/N=C/F | 53.5 ± 0.6 | +4.5 ± 0.6 | [1,3] hydrogen shift |

COCC(C)(F)/C(C)=C/N

| product | barrier (kcal/mol) | reaction energy (kcal/mol) | kind |
|---|---|---|---|
| C=C(COC)/C(C)=C/N.F | 44.5 ± 0.7 | +12.5 ± 0.7 | loss of hydrogen fluoride |
| COC[C@](C)(F)[C@H](C)C=N | 67.5 ± 0.7 | +0.9 ± 0.7 | [1,3] hydrogen shift |
| COC[C@](C)(F)[C@@H](C)C=N | 70.4 ± 0.7 | -1.1 ± 0.7 | [1,3] hydrogen shift |

C/C=C1/N=CS1.CSC1=NC1C

| product | barrier (kcal/mol) | reaction energy (kcal/mol) | kind |
|---|---|---|---|
| CS[C@@]12[C@@H](C)C3=N[C@@H](S3)N1[C@H]2C | 26.4 ± 0.8 | +8.2 ± 0.9 | [4+2] cycloaddition |
| CS[C@]12[C@H]3N=C(S3)[C@H](C)N1[C@@H]2C | 30.1 ± 0.8 | +4.6 ± 0.8 | [4+2] cycloaddition |
| CS[C@@]12[C@H]3N=C(S3)[C@H](C)N1[C@H]2C | 32.3 ± 0.9 | +7.9 ± 0.8 | [4+2] cycloaddition |

N[C@@H]1O[C@H](F)O1

| product | barrier (kcal/mol) | reaction energy (kcal/mol) | kind |
|---|---|---|---|
| NC=O.O=CF | 19.6 ± 0.4 | -14.1 ± 0.4 | retro-[2+2] cycloaddition |

CC=C=CN=O.O=C1NC1(F)Cl

| product | barrier (kcal/mol) | reaction energy (kcal/mol) | kind |
|---|---|---|---|
| C/C=C1/C=NO[C@]2(N[C@]2(F)Cl)O1 | 18.1 ± 0.8 | -52.9 ± 0.8 | [4+2] cycloaddition |
| CC/C(=C/N=O)OC1=NC1(F)Cl | 46.7 ± 0.9 | -21.0 ± 0.8 | addition |

CO[C@H](C)C1=N[C@@H]1N

| product | barrier (kcal/mol) | reaction energy (kcal/mol) | kind |
|---|---|---|---|
| COC(C)C(=N)C=N | 26.4 ± 2.1 | -23.2 ± 0.6 |  |
| COC(C)C(=N)[C]N | 42.2 ± 0.6 | +7.5 ± 0.6 |  |
| C/C=C1/NC1N.C=O | 50.3 ± 0.6 | +15.8 ± 0.6 | loss of formaldehyde |
| CO/C(C)=C1C=N/1.N | 58.8 ± 0.6 | +31.2 ± 0.6 | loss of ammonia |

CC/C(C)=C\C=N

| product | barrier (kcal/mol) | reaction energy (kcal/mol) | kind |
|---|---|---|---|
| C/C=C(C)/C=C\N | 45.3 ± 0.5 | +2.8 ± 0.5 | [1,5] hydrogen shift |
| CC1=CC(N)CC1 | 88.2 ± 0.5 | -9.7 ± 0.5 |  |
| CC1(CC=N)CC1 | 88.6 ± 2.1 | +10.2 ± 0.5 |  |

C=NC(N)([SiH3])CCS

| product | barrier (kcal/mol) | reaction energy (kcal/mol) | kind |
|---|---|---|---|
| C/N=C(\N)[SiH3].C=CS | 55.1 ± 0.7 | +13.4 ± 0.6 |  |
| C=NC(N)CCS[SiH3] | 57.4 ± 0.6 | -18.9 ± 0.6 |  |
| C=CC(N)([SiH3])N=C.S | 74.6 ± 0.6 | +20.2 ± 0.6 | loss of hydrogen sulfide |
| CN1SCCC1(N)[SiH3] | 78.1 ± 0.6 | -2.5 ± 0.6 |  |
| C=NC(C)(N)[SiH3].C=S | 88.3 ± 2.1 | +25.7 ± 0.6 |  |

C=C=C(C(=C)F)C(C)=O

| product | barrier (kcal/mol) | reaction energy (kcal/mol) | kind |
|---|---|---|---|
| C=C1CC(F)=C1C(C)=O | 35.8 ± 0.6 | -5.0 ± 0.6 | ring closure (ring of 4) |
| C#C/C(C(=C)F)=C(/C)O | 45.0 ± 0.7 | +7.0 ± 0.6 | [1,5] hydrogen shift |
| C=C=C(C(=C)O)C(=C)F | 69.0 ± 0.6 | +13.7 ± 0.6 | [1,3] hydrogen shift |
| C=C(F)C#CC.C=C=O | 72.7 ± 0.6 | +29.0 ± 0.6 | loss of ketene |
| C#C/C(C(C)=O)=C(/C)F | 77.4 ± 0.6 | -1.3 ± 0.6 | [1,5] hydrogen shift |